Calculated reactions (electronic energies, gas phase; relative to separate molecules; products apart, ions in contact; closed-shell steps only; from a machine-learned potential)

CN(C)/C([O:2][CH3:1])=[C:3](\C)C#N → CN(C)C(=[O:2])[C:3](C)(C#N)[CH3:1] ([1,3] shift of a group): broken C1–O2; formed C1–C3; barrier 242 ± 3 kJ/mol, ΔE -129 ± 3 kJ/mol

C/C(C#N)=[C:3](\N(C)C)[O:2][CH3:1] → C/C(C#N)=[CH:3]\N(C)C.[CH2:1]=[O:2] (loss of formaldehyde): broken C1–H4, O2–C3; formed C3–H4; barrier 354 ± 9 kJ/mol, ΔE 63 ± 3 kJ/mol

CO/[C:1](N(C)C)=[C:2](\C#N)[CH3:3] → CO[C@:1]1(N(C)C)[C@H:2](C#N)[CH2:3]1 (rearrangement): broken C3–H4; formed C1–C3, C2–H4; barrier 367 ± 3 kJ/mol, ΔE 58 ± 3 kJ/mol

CO/C(=C(/[CH3:1])[C:2]#[N:3])N(C)C → CO/C(=C1/[CH2:1][C:2]1=[NH:3])N(C)C (rearrangement): broken C1–H4; formed C1–C2, N3–H4; barrier 470 ± 3 kJ/mol, ΔE 173 ± 3 kJ/mol

Cl/C(Br)=[C:1]1\O[PH:2]1.FC(Cl)(Cl)[O:4][CH3:3] → FC(Cl)(Cl)[O:4][PH:2]O/[C:1](=C(\Cl)Br)[CH3:3] (two become one): broken C1–P2, C3–O4; formed C1–C3, P2–O4; barrier 295 ± 4 kJ/mol, ΔE -242 ± 4 kJ/mol

NC1(N=O)[CH:1]=[N:2]1.NO[CH:3]1C=[CH:4]C1 → NO[C:3]1=C[C@@H:4]([N:2]2[C@](N)(N=O)[CH2:1]2)C1 (addition): broken C3–H5; formed C1–H5, N2–C4; barrier 137 ± 4 kJ/mol, ΔE -131 ± 4 kJ/mol

F[C@@:3]12C[C@:4]1(Cl)[N:2]2[OH:1] → F[C:3]1([OH:1])C[C:4](Cl)=[N:2]1 (rearrangement): broken O1–N2, C3–C4; formed O1–C3; barrier 105 ± 2 kJ/mol, ΔE -360 ± 2 kJ/mol

O[N:1]1[C@:2]2(F)[CH2:3][C@:4]12Cl → O/[N:1]=[C:4](\Cl)[C:2](F)=[CH2:3] (rearrangement): broken N1–C2, C3–C4; barrier 113 ± 9 kJ/mol, ΔE -224 ± 2 kJ/mol

C[C@@H](C[NH2:1])[C@H]1[CH2:2][S:3]1 → C[C@H]1C[NH2+:1][CH2:2][C@H]1[S-:3] ([1,5] shift of a group): broken C2–S3; formed N1–C2; barrier 230 ± 2 kJ/mol, ΔE 48 ± 2 kJ/mol

C[C@@H](CN)[C@H:1]1[CH2:2][S:3]1 → CC(CN)/[CH:1]=[CH:2]/[SH:3] (rearrangement): broken C1–S3, C2–H4; formed S3–H4; barrier 235 ± 9 kJ/mol, ΔE 13 ± 2 kJ/mol

C[C@@H](CN)[C@H:1]1[CH2:2][S:3]1 → CC(CN)/[CH:1]=[CH:2]\[SH:3] (rearrangement): broken C1–S3, C2–H4; formed S3–H4; barrier 238 ± 9 kJ/mol, ΔE 18 ± 2 kJ/mol

C[C@@H](CN)[C@H:1]1[CH2:2][S:3]1 → CC(CN)[C:1](=[CH2:2])[SH:3] (rearrangement): broken C1–H4, C2–S3; formed S3–H4; barrier 247 ± 9 kJ/mol, ΔE 8 ± 2 kJ/mol

C[C@@H:1](CN)[C@H:2]1C[S:3]1 → C/[C:1](CN)=[CH:2]\C[SH:3] (rearrangement): broken C1–H4, C2–S3; formed S3–H4; barrier 248 ± 2 kJ/mol, ΔE 12 ± 2 kJ/mol

C[C@H:1]([C@H]1CS1)[CH2:2][NH2:3] → C[C:1](C1CS1)=[CH2:2].[NH3:3] (loss of ammonia): broken C1–H4, C2–N3; formed N3–H4; barrier 286 ± 2 kJ/mol, ΔE 57 ± 2 kJ/mol

CC(C)[P:3](CO)[NH:2][NH:1]C → CC(C)[P:3](CO)([NH:1]C)=[NH:2] ([1,2] shift of a group): broken N1–N2; formed N1–P3; barrier 264 ± 9 kJ/mol, ΔE -144 ± 3 kJ/mol

CNN[P:1](C(C)C)[CH2:2]O → CNN[P-:1]C(C)C.[OH+]=[CH2:2] (dissociation): broken P1–C2; barrier 270 ± 9 kJ/mol, ΔE 258 ± 9 kJ/mol

CNN[P:1](C(C)C)[CH2:2][OH:3] → CNN[P:1](C(C)C)(=[CH2:2])[OH:3] ([1,2] shift of a group): broken C2–O3; formed P1–O3; barrier 309 ± 3 kJ/mol, ΔE -47 ± 3 kJ/mol

CC(C)P(CO)[NH:3][NH:2][CH3:1] → CC(C)P(CO)[NH2:3].[CH2:1]=[NH:2] (fragmentation): broken C1–H4, N2–N3; formed N3–H4; barrier 319 ± 3 kJ/mol, ΔE -38 ± 3 kJ/mol